Calculated reaction path (gas phase, no zero-point energy; from a machine-learned potential, ±0.7 kcal/mol)

OC1(O)C[C@H]2CS[C@@H]1NS2 → O.O=C1C[C@H]2CS[C@@H]1NS2 (loss of water)

19
reactant, positions in Å
O -0.3 -2.1 -1.1
C -0.5 -1.1 -0.1
O -1.5 -1.6 0.7
C 0.8 -0.9 0.6
C 1.1 0.6 0.9
C 1.5 1.3 -0.4
S 0.3 1.0 -1.7
C -1.0 0.2 -0.7
N -1.5 1.0 0.3
S -0.4 1.3 1.6
H -1.2 -2.5 -1.3
H -1.9 -0.9 1.2
H 0.8 -1.5 1.5
H 1.6 -1.3 -0.1
H 1.9 0.7 1.6
H 2.4 1.0 -0.7
H 1.5 2.4 -0.2
H -1.8 -0.0 -1.4
H -1.7 2.0 -0.1

19
transition state, 43.4 kcal/mol above the reactant
O -0.4 2.1 -1.2
C -0.1 1.1 -0.4
O 0.7 2.1 0.7
C -1.2 0.5 0.4
C -0.9 -0.9 0.8
C -0.9 -1.9 -0.4
S 0.1 -1.2 -1.8
C 1.0 0.1 -0.8
N 1.7 -0.4 0.3
S 0.7 -0.9 1.6
H 0.4 2.7 -0.3
H 1.7 1.8 0.8
H -1.5 1.1 1.3
H -2.1 0.5 -0.3
H -1.6 -1.3 1.6
H -1.9 -2.0 -0.8
H -0.5 -2.9 -0.1
H 1.6 0.6 -1.5
H 2.3 -1.2 -0.0

19
product, 3.4 kcal/mol relative to the reactant
O -0.5 2.0 -1.3
C -0.3 1.0 -0.7
O 1.2 2.5 1.5
C -1.3 0.4 0.3
C -0.9 -1.0 0.7
C -1.0 -2.0 -0.5
S 0.2 -1.4 -1.8
C 0.8 0.1 -1.0
N 1.6 -0.2 0.2
S 0.7 -1.0 1.5
H 1.1 3.1 0.7
H 1.6 1.7 1.1
H -1.3 1.0 1.1
H -2.3 0.4 -0.2
H -1.6 -1.4 1.4
H -2.0 -2.0 -1.0
H -0.7 -3.0 -0.2
H 1.5 0.5 -1.7
H 2.4 -0.8 -0.0

Bond lengths, start to saddle to product (Å; atoms in order): O1-H11 0.96, 1.33, 2.80; C2-O3 1.41, 1.67, 3.13; O3-H11 2.22, 1.16, 0.96